Reactions found by calculation (gas phase, electronic energies; reactants and products apart)

O=NSN1C[CH2:3]1.SC(C(Cl)=[CH2:1])=[O:2]>>O=NSN1C[CH:3]1[CH2:1]/C(Cl)=C(/S)[OH:2]
broken C3–H4; formed C1–C3, O2–H4
Ea = 222 ± 4 kJ/mol   energy change -62 ± 4 kJ/mol

OC/C(C#[C:2]Cl)=C/[CH3:1]>>OCC(=C=[CH:2]Cl)C=[CH2:1]
broken C1–H3; formed C2–H3
Ea = 198 ± 2 kJ/mol   energy change -13 ± 2 kJ/mol

C/C=[C:1](\C#[C:2]Cl)[CH2:3][OH:4]>>CC=[C:1]=C=[CH:2]Cl.[CH2:3]=[O:4]
broken C1–C3, O4–H5; formed C2–H5
Ea = 217 ± 2 kJ/mol   energy change 100 ± 2 kJ/mol

ClC#C/C(=C\[CH3:1])[CH2:2][OH:3]>>ClC#CC(C=[CH2:1])=[CH2:2].[OH2:3]
broken C1–H4, C2–O3; formed O3–H4
Ea = 338 ± 2 kJ/mol   energy change 47 ± 2 kJ/mol

C/[CH:1]=C(\C#[C:2]Cl)C[OH:3]>>C[CH2:1]C1=C=[C:2](Cl)[O:3]C1
broken O3–H4; formed C1–H4, C2–O3
Ea = 398 ± 2 kJ/mol   energy change 71 ± 2 kJ/mol

CS/C=C/C(=[CH2:1])[CH2:2][O:3][CH3:4]>>CS/C=C/C([CH3:1])=[CH2:2].[O:3]=[CH2:4]
broken C2–O3, C4–H5; formed C1–H5
Ea = 211 ± 3 kJ/mol   energy change 32 ± 3 kJ/mol

C=C(CO[CH3:3])/[CH:1]=[CH:2]/SC>>C=C1CO[CH2:3][CH:1]1[CH2:2]SC
broken C3–H4; formed C1–C3, C2–H4
Ea = 279 ± 9 kJ/mol   energy change -58 ± 3 kJ/mol

COCC(/C=[CH:2]/S[CH3:3])=[CH2:1]>>COC/C(=C/[CH:2]1S[CH2:3]1)[CH3:1]
broken C3–H4; formed C1–H4, C2–C3
Ea = 311 ± 3 kJ/mol   energy change -7 ± 3 kJ/mol

CC(C)(O[C@@H]1CO1)[C@@H:1]([NH2:2])[F:3]>>CC(C)(OC1CO1)[CH:1]=[NH:2].[FH:3]
broken C1–F3, N2–H4; formed F3–H4
Ea = 196 ± 3 kJ/mol   energy change 74 ± 3 kJ/mol

CC(C)(O[C@@H:1]1[CH2:2][O:3]1)[C@@H](N)F>>CC(C)(O[CH2:1][CH:2]=[O:3])C(N)F
broken C1–O3, C2–H4; formed C1–H4
Ea = 249 ± 3 kJ/mol   energy change -54 ± 3 kJ/mol

CC(C)(O[C@@H:1]1[CH2:2][O:3]1)[C@@H](N)F>>CC(C)(O[C:1]([CH3:2])=[O:3])C(N)F
broken C1–H4, C2–O3; formed C2–H4
Ea = 265 ± 9 kJ/mol   energy change -178 ± 3 kJ/mol

C[C:1](C)([O:2][C@@H]1CO1)[C@@H:3](N)F>>C1OC1[OH:2].C[C:1](C)=[C:3](N)F
broken C1–O2, C3–H4; formed O2–H4
Ea = 313 ± 3 kJ/mol   energy change 87 ± 3 kJ/mol